Calculated reactions, lowest barriers found (gas phase, electronic energies; products apart; closed-shell steps only; machine-learned potential)

reactant: C=C=C1CNC(=C)C1N
product: C=C(C=N)NCC#CC
barrier: 47.5 ± 0.7 kcal/mol
reaction energy: +6.1 ± 0.6 kcal/mol

reactant: C=C=C1CNC(=C)C1N
product: C=C=C1CN=C(C)C1N
barrier: 64.1 ± 0.6 kcal/mol
reaction energy: -9.4 ± 0.6 kcal/mol

* * *

reactant: C=C=C(C)/C(C)=N/N=C=O
product: C=CC(=C)/C(C)=N/N=C=O
barrier: 71.2 ± 0.8 kcal/mol
reaction energy: -7.5 ± 0.7 kcal/mol

reactant: C=C=C(C)/C(C)=N/N=C=O
product: C=C=NN=C=O.CC#CC
barrier: 78.1 ± 0.7 kcal/mol
reaction energy: +44.4 ± 0.7 kcal/mol

* * *

reactant: C=C1C[C@H](Cl)[C@H]1NN
product: C=C=CNN.C=CCl
barrier: 61.7 ± 0.6 kcal/mol
reaction energy: +34.9 ± 0.6 kcal/mol

reactant: C=C1C[C@H](Cl)[C@H]1NN
product: C=C1CC=C1NN.Cl
barrier: 63.9 ± 0.6 kcal/mol
reaction energy: +15.8 ± 0.6 kcal/mol

reactant: C=C1C[C@H](Cl)[C@H]1NN
product: C=C(C=N)CC(N)Cl
barrier: 67.7 ± 2.1 kcal/mol
reaction energy: -37.1 ± 0.6 kcal/mol

reactant: C=C1C[C@H](Cl)[C@H]1NN
product: C=C(/C=N/N)CCCl
barrier: 86.5 ± 0.6 kcal/mol
reaction energy: -16.9 ± 0.6 kcal/mol

* * *

reactant: FC1SCN1CCCl
product: C=[N+](CCCl)C(F)[S-]
barrier: 32.8 ± 0.6 kcal/mol
reaction energy: +19.9 ± 0.6 kcal/mol

reactant: FC1SCN1CCCl
product: F/C=[N+](\C[S-])CCCl
barrier: 39.9 ± 0.6 kcal/mol
reaction energy: +25.9 ± 0.6 kcal/mol

reactant: FC1SCN1CCCl
product: C=CN1CSC1F.Cl
barrier: 62.1 ± 0.6 kcal/mol
reaction energy: +13.9 ± 0.6 kcal/mol

reactant: FC1SCN1CCCl
product: C=CCl.FC1NCS1
barrier: 73.0 ± 0.6 kcal/mol
reaction energy: +22.2 ± 0.6 kcal/mol